Ring closure (ring of 4), calculated (gas phase, electronic energies; closed-shell steps only; ±0.6 kcal/mol)

barrier, reaction energy in kcal/mol
- C=C(CF)/C(Cl)=C/N → NC1CC(CF)=C1Cl: 38.2, 13.2
- [BH3-][N+]#C/C=C\C(=C)C → [BH3-][N+]#CC1C=C(C)C1: 45.4, 9.6
- C#C[C@@H]1N[C@@H]1C=C → C=CC1C2[C-]=C[NH+]21: 67.8, 66.9
- O=C=C(/C=C/F)C(=O)O → O=C(O)C1=CC(F)C1=O: 31.8, 9.2
- N/C(C=S)=C(\F)OCO → NC1=CSC1(F)OCO: 38.7, 5.5
- C=C1C(=C=S)SNC[SiH]1C → C[SiH]1CNSC2=C1CC2=S: 32.6, -1.4